Loss of ethylene, calculated barrier and reaction energy (gas phase, electronic energies; products apart; closed-shell steps only; ±0.6 kcal/mol)

(barrier, reaction energy; kcal/mol)
C=CC(N)(C=N)CC#N | C=C.N#CCC(=N)C=N | 103.4 | 17.5
CCOC(=N)C1CC1 | C=C.NC(=O)C1CC1 | 50.6 | 4.3
CC12COCC[BH-]1[NH2+]2 | C=C.CC1(CO)BN1 | 56.4 | 41.6
CCN1CC=C(C)C1=O | C=C.CC1=CCNC1=O | 87.9 | 24.4
CCOC1=NC(C)N(C)CO1 | C=C.CC1NC(=O)OCN1C | 51.5 | 5.5
CC[C@@H](C#CF)O[C@H](C)S | C=C.CC(S)OC=C=CF | 51.7 | 10.2